Isomers, calculated energies in kcal/mol (electronic energies, gas phase; best shapes found; from a machine-learned potential, ±0.7 kcal/mol)

| isomer | energy |
|---|---|
| CC(Cl)C1=C(N)OCC1=S | 0.0 |
| CC(Cl)/C(C(N)=O)=C1/CS1 | 12.5 |
| CC(Cl)C1=C([S-])C[OH+]C1=N | 50.4 |